[R]CN=NC ([1,3] hydrogen shift): calculated barriers against R (gas phase, electronic energies; closed-shell steps only; lowest routes found; machine-learned potential)

R = dihydroxyboryl: C/N=N/CB(O)O → C=NNCB(O)O

barrier, kJ/mol
C/N=N/CO → C=NNCO: 284 ± 1
C/N=N/CNC(C)=O → C=NNCNC(C)=O: 283 ± 2
C/N=N/CBr → C=NNCBr: 280 ± 2
C/N=N/COC(F)(F)F → C=NNCOC(F)(F)F: 276 ± 3
C/N=N/COc1ccccc1 → C=NNCOc1ccccc1: 279 ± 3
C/N=N/Cc1ccccc1 → C=NNCc1ccccc1: 276 ± 3
C/N=N/CC(F)(F)F → C=NNCC(F)(F)F: 279 ± 2
C/N=N/CCOC → C=NNCCOC: 281 ± 2
C/N=N/CCl → C=NNCCl: 275 ± 2
C/N=N/COC(C)=O → C=NNCOC(C)=O: 278 ± 2
C/N=N/CCC(=O)O → C=NNCCC(=O)O: 279 ± 2
C/N=N/CC(=O)O → C=NNCC(=O)O: 277 ± 2
C/N=N/C[SiH3] → C=NNC[SiH3]: 277 ± 1
C/N=N/CS → C=NNCS: 275 ± 1
C/N=N/CB(O)O → C=NNCB(O)O: 292 ± 2
CC/N=N/C → C=NNCC: 276 ± 1
C/N=N/CCCO → C=NNCCCO: 276 ± 2
C/N=N/Cc1ccco1 → C=NNCc1ccco1: 280 ± 3
C/N=N/CCCl → C=NNCCCl: 279 ± 2
C/N=N/C[Si](C)(C)C → C=NNC[Si](C)(C)C: 273 ± 2
C/N=N/CC#N → C=NNCC#N: 281 ± 2